[1,5] hydrogen shift, calculated barrier and reaction energy (electronic energies, gas phase; closed-shell steps only; from a machine-learned potential, ±0.6 kcal/mol)

barrier, reaction energy in kcal/mol
- CC(C)=C(C)/C(C)=N/S → C=C(C)/C(C)=C(/C)NS: 32.9, +7.5
- F[B-](F)(F)[OH+]Cc1ccco1 → F[B-](F)(F)OCC1=CCC=[O+]1: 74.0, +43.2
- C=CC1=C(CP)CC1 → C/C=C1/CC=C1CP: 82.9, +3.0
- C=C(N)/C=N/O → C/C(N)=C\N=O: 87.9, +8.0